Calculated reaction energies (electronic energies, gas phase; products apart, ions in contact; closed-shell steps only; machine-learned potential)

From C/C=C1\C#CN=C1
1. C=CC1=CN=C=C1; reaction energy -1.09 ± 0.09 eV  ([1,7] hydrogen shift)

From C=CC(=S)N[SiH2]C
1. C=C/C(S)=N\[SiH2]C; reaction energy +0.66 ± 0.02 eV  ([1,3] hydrogen shift)
2. C[SiH]1CCC(=S)N1; reaction energy -1.07 ± 0.02 eV
3. C=C=C(S)N[SiH2]C; reaction energy +1.45 ± 0.02 eV  ([1,3] hydrogen shift)
4. C[SiH2]/N=C1\SC1C; reaction energy +0.70 ± 0.02 eV
5. C=C.C[SiH2]N=C=S; reaction energy +0.40 ± 0.02 eV  (loss of ethylene)

From C=CC1(S)CCCC1
1. SC1CC12CCCC2; reaction energy +0.27 ± 0.02 eV
2. C=CC(=S)CCCC; reaction energy +0.36 ± 0.02 eV
3. C[C@@H]1[C@H]2CCC[C@@]12S; reaction energy +0.08 ± 0.02 eV

From C=C(COCC)CSC
1. C=C(C)COCC.C=S; reaction energy +1.12 ± 0.03 eV
2. C=C(C)CSC.CC=O; reaction energy +0.09 ± 0.03 eV  (loss of acetaldehyde)
3. C.C=C(C=S)COCC; reaction energy +0.64 ± 0.03 eV  (loss of methane)
4. CCCC(C=O)CSC; reaction energy -0.70 ± 0.03 eV
5. CCOCC1(C)CSC1; reaction energy -0.21 ± 0.03 eV
6. CSCC1(C)CCOC1; reaction energy -0.67 ± 0.03 eV
7. C=C(CC)CSC.C=O; reaction energy +0.46 ± 0.03 eV  (loss of formaldehyde)

From CC(=O)CN1CC12CO2
1. CC(=O)CN1CC(=O)C1; reaction energy -1.50 ± 0.03 eV
2. [CH2-]/[N+](CC(C)=O)=C1\CO1; reaction energy +1.22 ± 0.03 eV  (ring opening)
3. CC(=O)CN=C1COC1; reaction energy -1.00 ± 0.03 eV
4. CC(=O)CN1CC1C=O; reaction energy -1.25 ± 0.03 eV
5. CC(=O)CN1C=C1CO; reaction energy +0.96 ± 0.03 eV
6. C1=NC12CO2.C=C(C)O; reaction energy +1.53 ± 0.03 eV

From C=C(C=N)C(C)(N)Br
1. C=C(C=N)C(C)=[NH2+].[Br-]; reaction energy +0.57 ± 0.03 eV  (dissociation)
2. C=C(C(C)=N)C(N)Br; reaction energy -0.06 ± 0.02 eV
3. CC(=N)C(C)(Br)C=N; reaction energy -0.01 ± 0.02 eV
4. Br.C=C(N)C(=C)C=N; reaction energy +0.99 ± 0.03 eV  (loss of hydrogen bromide)